Ring opening, calculated barrier and reaction energy (gas phase, no zero-point energy; machine-learned potential)

barrier, reaction energy in kcal/mol
- CB1OC2=CC1N2 → CB1C=CC(=N)O1: 2.9 ± 2.1, -122.3 ± 2.1
- C[C@@H](N)C1=NC[C@@]1(N)P → C=N/C(=C(/N)P)C(C)N: 25.4 ± 0.6, -1.8 ± 0.6
- CC1=CCC1/C(F)=C\O → C=C/C(C)=C/C(F)=C\O: 31.5 ± 0.6, -10.1 ± 0.6
- CC1=CN(C)[C@@H]1[C@@H](P)CCl → C/N=C/C(C)=C/C(P)CCl: 29.9 ± 0.7, -20.1 ± 0.7
- CNC1SCC=C1Cl → C/[NH+]=C/C(Cl)=C\C[S-]: 39.1 ± 0.6, 38.2 ± 0.6
- COC1=C(N)NCN1 → C=[NH+][C-](N)C(=N)OC: 36.2 ± 0.6, 12.5 ± 0.6
- CCC1(Br)CC(C)=C1C → C=C(C)/C(C)=C(/Br)CC: 37.6 ± 0.6, 0.6 ± 0.6
- O=C=C(Br)OC1=CSC1 → C=C(C=S)OC(Br)=C=O: 29.6 ± 0.6, -3.3 ± 0.6
- CC1=N[C@@H]2CC[C@]12C(C)C → CC1=C(C(C)C)CCC=N1: 40.9 ± 2.1, -26.4 ± 0.7
- CN1CSC(F)=C1C#N → C=[N+](C)/C(C#N)=C(/F)[S-]: 15.1 ± 0.7, 10.9 ± 0.6
- CC[C@@H]1CC2=NC[C@]2(OC)C1 → C=NC1=C(OC)CC(CC)C1: 35.8 ± 0.8, -18.9 ± 0.8
- OC1(F)NS1 → O/C(F)=[NH+]\[S-]: 16.9 ± 0.3, -10.9 ± 0.4
- C=C1O[C@@H]2C=C[C@H]12 → C=C1C=CC=CO1: 33.7 ± 2.0, -41.7 ± 0.3